Calculated relative energies of isomers, kcal/mol (electronic energies, gas phase; best shapes found)

isomer,energy
FC/C(F)=C1/CC(Cl)=N1,0.0
C=C(Cl)N=C=C(F)CF,13.9 ± 0.6
FCC#C/N=C(/Cl)CF,14.8 ± 0.6
C/C(Cl)=N/[C]/C(F)=C/F,21.6 ± 0.6

---

isomer,energy
CCc1cc(C)sc1N,0.0
CCC1=CC(C)SC1=N,3.0 ± 0.6
CCC1C=C(C)SC1=N,6.8 ± 0.6
C=C1C=C(CC)C(N)S1,12.8 ± 0.6
CC/C(C=N)=C/C(C)=S,28.9 ± 0.6
C=C=C/C(CC)=C(/N)S,44.3 ± 0.6

---

isomer,energy
O[C@@H]1O[SiH2]CCC[C@H]1Cl,0.0
O[C@@H]1O[C@@H]([SiH3])CC[C@H]1Cl,39.2 ± 0.6
OC(O)C(Cl)C/C=C/[SiH3],45.8 ± 0.7
O=C[C@H](Cl)CC[C@@H](O)[SiH3],52.0 ± 0.6

---

isomer,energy
N#CC(F)Br,0.0
FC1(Br)C=N1,31.7 ± 0.3
FC1=NC1Br,33.8 ± 0.3
FN=C=CBr,66.7 ± 0.4

---

isomer,energy
C[C@]1(Cl)CS[C@H]2CO[C@@H]1O2,0.0
C[C@@]12CS[C@@H](CO[C@H]1Cl)O2,2.2 ± 0.7
C[C@@]1(O)CSC=CO[C@H]1Cl,11.5 ± 0.7
CC1=C(Cl)OCC(O)SC1,15.3 ± 0.7
C[C@]1(CS)OC=CO[C@H]1Cl,15.6 ± 0.7
C=C1CS[C@H](O)CO[C@H]1Cl,20.9 ± 0.7
C=C1O[C@@H](SC)CO[C@H]1Cl,23.3 ± 0.7
C[C@@]12CS[C@@H]([CH-][OH+][C@H]1Cl)O2,79.9 ± 0.7

---

isomer,energy
C=CSC(=C)S,0.0
C=C1S[S+]1[CH-]C,21.7 ± 0.4
C=C[SH+]C(=C)[S-],35.8 ± 0.4